Computed reactant, transition state and product (gas phase, no zero-point energy; ±0.6 kcal/mol)

O=C(O)CO[N+](=O)[O-] → O=CC(=O)O.O=NO

Reactant (Å):
C -0.2 0.7 0.7
O -0.8 0.8 -0.6
N 0.1 0.6 -1.7
O -0.4 0.7 -2.7
O 1.2 0.4 -1.3
C 0.1 -0.7 1.0
O 0.8 -1.0 2.0
O -0.3 -1.6 0.2
H 0.6 1.3 0.8
H -1.0 1.0 1.3
H -0.0 -2.5 0.5

Transition state (Å), 43.6 kcal/mol above it:
C -0.4 0.4 0.7
O -1.2 0.5 -0.3
N 0.0 1.0 -1.8
O -0.2 1.2 -2.9
O 1.1 1.1 -1.2
C -0.0 -0.9 1.2
O 0.4 -1.1 2.3
O -0.1 -1.9 0.3
H 0.7 0.8 -0.1
H -0.4 1.2 1.4
H 0.2 -2.7 0.7

Product (Å), at -19.8 kcal/mol:
C -0.6 0.7 1.5
O -0.5 1.2 0.5
N -0.2 0.8 -3.0
O 0.2 0.6 -4.1
O 0.8 0.4 -2.0
C -0.1 -0.8 1.7
O -0.1 -1.3 2.8
O 0.4 -1.3 0.6
H 0.3 0.6 -1.2
H -1.0 1.1 2.4
H 0.7 -2.2 0.8

Changing bonds at start, saddle and product (Å; atoms numbered as listed): C1-H9 1.09, 1.35, 2.86; O2-N3 1.41, 1.95, 3.49; O5-H9 2.41, 1.26, 0.97